Loss of bromide, calculated (gas phase, electronic energies; products in contact; closed-shell steps only; machine-learned potential, ±0.6 kcal/mol)

barrier, reaction energy in kcal/mol
CC1=C[C@@H](N)[C@@H](Br)S1>>CC1=[S+]C=C(N)C1.[Br-]  54.0  22.6
CC1=C[C@@H](N)[C@@H](Br)S1>>CC1=CC(=[NH2+])CS1.[Br-]  39.1  -7.9
C/N=C(\Cl)C(Br)CN>>C/N=C(\Cl)CC=[NH2+].[Br-]  52.2  5.9
C=CC1(Br)CN1C>>C=CC1=C[NH+]1C.[Br-]  59.1  33.1